Isomers by computed energy, kJ/mol (electronic energies, gas phase; best shapes found; machine-learned potential)

isomer,energy
CC(CNC=O)/C(O)=N\CCl,0
CC(CN)/C(=N\CCl)OC=O,70 ± 3
C[C@H]1CN[C@]1(NCCl)OC=O,90 ± 3

---

isomer,energy
C1=CCC=C1,0
C=C1C=CC1,119 ± 1
C#C/C=C\C,124 ± 1
C=C=CC=C,126 ± 1

---

isomer,energy
C/C(F)=C1/SC1=O,0
C/C(F)=C1\SC1=O,6 ± 2
CC(=S)C(F)=C=O,12 ± 2
CC1(F)C(=O)C1=S,136 ± 2

---

isomer,energy
O=CC1=CCCC1,0
C=CC/C=C\C=O,92 ± 1
C=CCC=C=CO,189 ± 1
C#CC(O)CC=C,197 ± 1
C[C@H]1C[C@H]1C#CO,233 ± 1

---

isomer,energy
C=C/C(Cl)=C\C(F)(F)F,0
FC(F)(F)C=C=CCCl,55 ± 3
FC(F)=C/C(F)=C/CCl,59 ± 3

---

isomer,energy
C/C(C=S)=C/CCl,0
C=C/C(Cl)=C\SC,14 ± 2
CSC=C=CCCl,73 ± 2
C=[S+][CH-]/C=C/CCl,140 ± 2

---

isomer,energy
CCOC(C)OC=O,0
C[C@H]1OCC[C@@H](O)O1,10 ± 1
CC(O)OCCC=O,41 ± 1
C=C[C@@H](O)O[C@@H](C)O,60 ± 1
CC(O)OC/C=C/O,79 ± 1
C=COCCC(O)O,86 ± 1
C=COC(O)CCO,94 ± 1

---

isomer,energy
C/N=C1/CCOC(C)S1,0
CNC1=CCOC(C)S1,29 ± 3
C=CS/C(=C\CO)NC,93 ± 3

---

isomer,energy
CC(C)=C/C=C/F,0
C/C=C\C(C)=C\F,14 ± 2
C#CC(F)C(C)C,75 ± 2
CC(C)C=C=CF,84 ± 2
CC(C)C1C=C1F,176 ± 2

---

isomer,energy
CCN1OC(=O)NC1(N)F,0
CCN1OC(O)=NC1(N)F,57 ± 3
CCN(O)C(N)(F)N=C=O,58 ± 3